Loss of methylamine, calculated barrier (gas phase, electronic energies; closed-shell steps only; ±2 kJ/mol)

(barrier; kJ/mol)
CNC(C)(O)/C(Br)=N/S | CC(=O)/C(Br)=N/S.CN | 158
CNC(=N)CCCl | CN.N#CCCCl | 277
CCC(CN)NC | C/C=C/CN.CN | 305
NC[C@@]1(S)C[C@@H]1[SiH3] | CN.[SiH3]C1CC1=S | 349
C=C1CCCSC1(O)CN | C=C1CCCSC1=O.CN | 368